Loss of ketene, calculated (electronic energies, gas phase; products apart; closed-shell steps only; from a machine-learned potential, ±2 kJ/mol)

(barrier, reaction energy; kJ/mol)
- C=C=C(OC(C)=O)/C(C)=C/O → C=C=O.C=CC(=O)/C(C)=C/O: 205, 33
- C=C(O)C(F)=C=O → C=C=O.O=C=CF: 256, 86
- C=C(O)C(=O)/C(=C\S)CS → C=C=O.O=C=C(CS)CS: 273, 110
- C=C(O)C(F)=C=O → C=C=O.OC#CF: 287, 235
- CC(=O)CS(N)(=O)=O → C=C=O.C=S(N)(=O)O: 301, 310
- CC(=O)C(=C=N)C(C)=O → C=C=O.CC(=O)C=C=N: 322, 109
- CC[C@H](C)C[C@@H](CN)C(C)=O → C=C=O.CCC(C)CCCN: 387, 126